Computed reactions and their energies (gas phase, no zero-point energy; reactants and products apart; closed-shell steps only; from a machine-learned potential)

CC(=O)P[C@@H]1OC[C@H]1C
1. CC(=O)/P=C/C(C)CO; ΔE -8.7 ± 0.6 kcal/mol
2. CC(=O)/P=C\C(C)CO; ΔE -7.5 ± 0.6 kcal/mol
3. C/C(O)=P\[C@@H]1OC[C@H]1C; ΔE 9.0 ± 0.6 kcal/mol
4. C/C=C/PC(C)=O.C=O; ΔE 9.4 ± 0.6 kcal/mol
5. C=CC.CC(=O)PC=O; ΔE 8.1 ± 0.7 kcal/mol
6. C[C@@H]1CO[C@H]1P1O[C@@H]1C; ΔE 6.6 ± 0.6 kcal/mol
7. CCCO/C=P/C(C)=O; ΔE -5.8 ± 0.6 kcal/mol
8. C.C[C@@H]1CO[C@H]1P=C=O; ΔE 12.7 ± 0.6 kcal/mol
9. CC(=O)P/C=C(\C)CO; ΔE -10.3 ± 0.6 kcal/mol

---

C=C(CN(N)C=O)C(=O)O
1. C=C(CO/C=N/N)C(=O)O; ΔE 17.9 ± 0.7 kcal/mol
2. O=CN1CC(=C(O)O)CN1; ΔE 16.1 ± 0.7 kcal/mol
3. C/C(C[N+](=N)C=O)=C(\[O-])O; ΔE 41.0 ± 2.1 kcal/mol
4. C=C1CN(C=O)NC1=O.O; ΔE 11.7 ± 0.7 kcal/mol
5. CC1(C(=O)O)CN(N)C1=O; ΔE -4.0 ± 0.7 kcal/mol
6. C=C(C)C(=O)O.NN=C=O; ΔE 16.9 ± 0.7 kcal/mol
7. C=CCN(N)C=O.O=C=O; ΔE -3.1 ± 0.7 kcal/mol

---

C=CN1CCNC1CN
1. C/C=N/CC/N=C\CN; ΔE 7.2 ± 0.6 kcal/mol
2. C1CN2CCNC2CN1; ΔE -4.4 ± 0.6 kcal/mol
3. N[C@@H]1CC[C@@H]2NCCN12; ΔE -11.0 ± 0.6 kcal/mol

---

CSC1C=NO1
1. CS/C=C/N=O; ΔE -1.5 ± 0.4 kcal/mol
2. C1=CON1.C=S; ΔE 42.0 ± 0.4 kcal/mol
3. CO/N=C\C=S; ΔE -5.1 ± 0.4 kcal/mol

---

CCCP(C#C/N=C\O)#[N+][S-]
1. CCCP12=C=C(/N=C\O)[S+]1[N-]2; ΔE -17.9 ± 2.1 kcal/mol
2. CCCP(C=C=NC=O)#[N+][S-]; ΔE -2.8 ± 2.1 kcal/mol
3. C=CC.O/C=N\C=C=P#[N+][S-]; ΔE 38.1 ± 2.1 kcal/mol
4. C[C@@H]1CP(N=S)#C[C@H]1/N=C\O; ΔE 36.6 ± 2.1 kcal/mol
5. CCC=P1=NSC(/N=C\O)=C1; ΔE -22.7 ± 2.2 kcal/mol

---

[SiH3][C@@H]1C[C@@H]2NC=C1N2
1. N=C[C-]1[NH+]=CCC1[SiH3]; ΔE -29.8 ± 0.6 kcal/mol

---

O=NC1=CSCCC1
1. O[N-]C1=CCC[S+]=C1; ΔE 40.3 ± 2.1 kcal/mol
2. C=C.C=C(C=S)N=O; ΔE 53.3 ± 0.6 kcal/mol
3. C=CCC(C=S)N=O; ΔE 32.7 ± 0.6 kcal/mol
4. [O-]/N=C1\CCC=[S+]C1; ΔE 40.1 ± 2.1 kcal/mol

---

OCC(O)(CO)CC(O)S
1. O.OCC(O)(CO)CC=S; ΔE 16.9 ± 0.7 kcal/mol
2. O=CCC(O)(CO)CO.S; ΔE 13.1 ± 0.7 kcal/mol
3. O.O/C=C(/CO)CC(O)S; ΔE 15.9 ± 0.7 kcal/mol
4. O.OCC(O)(/C=C/S)CO; ΔE 17.2 ± 0.7 kcal/mol
5. O.OCC(=CC(O)S)CO; ΔE 21.8 ± 0.7 kcal/mol
6. O.O/C=C(\CO)CC(O)S; ΔE 15.5 ± 0.7 kcal/mol
7. CC(O)(CO)CO.O=CS; ΔE 9.1 ± 0.7 kcal/mol
8. CC(O)S.O=C(CO)CO; ΔE 13.1 ± 0.7 kcal/mol

---

C/C=C/C(=N\O)C(C)=S
1. CC/C=C(\N=O)C(C)=S; ΔE 17.8 ± 0.6 kcal/mol
2. C/C=C/C([NH+]=O)=C(/C)[S-]; ΔE 4.6 ± 0.6 kcal/mol
3. C/C=C/C(N=O)=C(/C)S; ΔE 14.5 ± 0.6 kcal/mol
4. C=C1SC(C)C/C1=N\O; ΔE -15.4 ± 0.7 kcal/mol

---

CC[C@@H]1C=C(C)[C@]1(C)CC
1. CC/C=C/C(C)=C(/C)CC; ΔE -8.2 ± 0.4 kcal/mol
2. CC/C=C\C(C)=C(/C)CC; ΔE -6.1 ± 0.5 kcal/mol

---

C=C=CN.CCC(Cl)Cl
1. C=C(C=N)C(Cl)CC.Cl; ΔE -28.6 ± 0.6 kcal/mol

---

C=C[C@@]1(C)OC[C@@H]2N[C@@]21C
1. C=CC1(C)OCCN=C1C; ΔE -10.9 ± 0.7 kcal/mol